Calculated start, saddle point and product (electronic energies, gas phase; machine-learned potential, ±0.4 kcal/mol)

CC(=O)CC1CCCC1 → C1=CCCC1.C=C(C)O

Reactant (Å):
C -1.750 -1.181 -0.664
C -1.326 0.073 0.096
C 0.148 -0.187 0.458
C 0.278 -1.733 0.524
C -1.104 -2.295 0.156
C 1.100 0.394 -0.596
C 1.017 1.898 -0.701
C 1.495 2.699 0.486
O 0.568 2.441 -1.689
H -2.830 -1.283 -0.756
H -1.332 -1.165 -1.673
H -1.921 0.154 1.010
H -1.465 0.991 -0.473
H 0.389 0.254 1.426
H 1.026 -2.068 -0.197
H 0.608 -2.069 1.505
H -1.040 -3.244 -0.375
H -1.693 -2.464 1.060
H 2.126 0.113 -0.341
H 0.863 -0.021 -1.576
H 1.503 3.756 0.237
H 2.489 2.374 0.791
H 0.828 2.532 1.332

Transition state (Å), 62.4 kcal/mol above it:
C -1.851 -1.042 -0.674
C -1.253 0.068 0.184
C -0.046 -0.393 0.741
C 0.145 -1.878 0.450
C -1.224 -2.321 -0.099
C 1.572 0.423 -0.466
C 1.051 1.696 -0.504
C 1.503 2.788 0.415
O -0.063 1.880 -1.148
H -2.938 -1.059 -0.636
H -1.567 -0.912 -1.721
H -1.891 0.730 0.758
H -0.777 1.065 -0.661
H 0.356 0.028 1.651
H 0.941 -2.069 -0.267
H 0.412 -2.409 1.364
H -1.141 -3.126 -0.829
H -1.842 -2.680 0.725
H 2.472 0.209 0.093
H 1.318 -0.247 -1.273
H 1.533 3.735 -0.122
H 2.484 2.583 0.837
H 0.780 2.898 1.227

Product (Å), at 27.0 kcal/mol:
C -2.109 -0.943 -0.583
C -1.918 -0.271 0.752
C -1.044 -0.932 1.518
C -0.524 -2.168 0.833
C -1.487 -2.334 -0.358
C 2.278 0.638 -0.091
C 1.589 1.762 -0.309
C 2.154 3.009 -0.898
O 0.269 1.916 -0.011
H -3.155 -0.997 -0.882
H -1.585 -0.381 -1.362
H -2.408 0.654 1.027
H -0.072 1.103 0.381
H -0.723 -0.617 2.502
H 0.507 -2.020 0.502
H -0.519 -3.039 1.489
H -0.992 -2.723 -1.246
H -2.275 -3.035 -0.084
H 3.322 0.587 -0.352
H 1.813 -0.231 0.350
H 1.607 3.279 -1.801
H 3.205 2.879 -1.141
H 2.049 3.832 -0.192

Bond lengths, start to saddle to product (Å; atoms in order): C2–H13 1.09, 1.39, 2.33; C3–C6 1.53, 2.18, 4.01; O9–H13 2.78, 1.19, 0.97